Loss of methylamine, calculated reaction energy and barrier (gas phase, no zero-point energy; products apart; closed-shell steps only)

(reaction energy, barrier; kcal/mol)
CCCC(O)NC → CCCC=O.CN: 12.7 ± 0.5, 39.0 ± 0.5
CNC(=O)C(C)CO → CC1COC1=O.CN: 27.9 ± 0.6, 55.4 ± 0.6
CCN(NC)C(C)(C)CC → C/C=N/C(C)(C)CC.CN: -10.9 ± 0.7, 69.7 ± 0.7
CNC(C)OP(C)C → C=COP(C)C.CN: 25.2 ± 0.6, 74.0 ± 0.6
CC(O)CN → CC=O.CN: 18.2 ± 0.3, 83.9 ± 2.0
NCC(O)Cl → CN.O=CCl: 17.8 ± 0.4, 97.7 ± 0.3